Isomers, calculated energies in kcal/mol (gas phase, electronic energies; best shapes found)

N[C@@H]1C[C@@H](O)O[C@@]2(P)[C@@H]1P2Br  0.0
N[C@@H]1C[C@@H](O)OC(=P)P(Br)C1  0.6 ± 0.8
N[C@@H]1C[C@@H](O)OC(=P)[C@@H]1PBr  1.4 ± 0.8
N[C@H](CC=O)[C@H]1P(Br)[C@]1(O)P  7.9 ± 0.8

CC/C=C1/O[C@@](C)(F)[C@@H]1O  0.0
CCC#C[C@@H](O)[C@@](C)(O)F  2.5 ± 0.7
CC/C=C1/O[C@H]1[C@@](C)(O)F  11.7 ± 0.7
CC/C(F)=C1\[C@@H](O)[C@@]1(C)O  20.8 ± 0.7

CN(C)C/C(N=N)=N\O  0.0
CN(C)C/C(N=O)=N/N  7.1 ± 2.1
CN(C)C/C(=N/[O-])[NH+]=N  14.6 ± 2.1
CN(C)/C=C(\N=[NH2+])[N-]O  19.7 ± 2.1

CC(C)=C(O)/C=C/Br  0.0
C=C(C)[C@@]1(O)C[C@@H]1Br  13.4 ± 0.6
CC1(C)O[C@@]12C[C@@H]2Br  28.6 ± 0.6